[1,2] shift of a group: 10 computed examples (gas phase, no zero-point energy; closed-shell steps only; machine-learned potential)

barrier, reaction energy in kcal/mol
C/C(N)=C1\CCS1 | CC(=[NH2+])C1([S-])CC1 | 43 ± 2 | 18 ± 1
C=C=C1NC2=CCC12 | C=C=C1N[C][C@H]2C[C@@H]12 | 41 ± 2 | -29 ± 1
B[C@](C)(N)[C@@](C)(O)C(=C)F | C=C(F)C(C)(O)[BH2-]C(C)=[NH2+] | 16 ± 1 | -10 ± 1
CBC1(Cl)ON1C | C[BH-](Cl)C1=[N+](C)O1 | 1 ± 1 | -4 ± 1
CC/C=C(\Cl)SC | CC/C=[C-]\[S+](C)Cl | 53 ± 1 | 39 ± 1
CSC1(C(F)(F)F)C=C([O-])NC1=O | CSC1C(=O)NC([O-])=C1C(F)(F)F | 48 ± 1 | -8 ± 1
CNCSNO | CNC[NH+](O)[S-] | 47 ± 1 | 5 ± 1
S=C=C1CC2C=C1OC2 | S=C=C1C[C@H]2CO[C][C@@H]12 | 6 ± 2 | -22 ± 2
C#CC(N)(F)C#CC(=N)O | C#CC(=C=C([NH-])O)C(=[NH2+])F | 79 ± 1 | 20 ± 1
C=CC(O)(BC)CCC | C=C[BH-](C)C(=[OH+])CCC | 15 ± 1 | 13 ± 1